Computed reactions and their energies (electronic energies, gas phase; relative to separate molecules; closed-shell steps only; from a machine-learned potential, ±2 kJ/mol)

{
  "reactant": "C=C1[C@H](N)C=C[C@H]1S",
  "reactions_kj_mol": [
    {
      "product": "C[C@@]12S[C@@H]1C=C[C@H]2N",
      "reaction_energy": -25
    },
    {
      "product": "C=C1[C@@H]2S[C@@H]2C[C@H]1N",
      "reaction_energy": -25
    },
    {
      "product": "C=C1[C@H]2C[C@H](N2)[C@H]1S",
      "reaction_energy": 70
    },
    {
      "product": "C=CC(S)/C=C\\C=N",
      "reaction_energy": 55
    }
  ]
}

{
  "reactant": "C[C@H]1[C@@H]2CCN12.N=C1CCNO1",
  "reactions_kj_mol": [
    {
      "product": "CCN1CCC1/N=C1\\CCNO1",
      "reaction_energy": -109
    }
  ]
}

{
  "reactant": "BrCC1C=CC1.CN1C=CCN1",
  "reactions_kj_mol": [
    {
      "product": "CN1NC=C[C@H]1[C@@H]1C[C@H](CBr)C1",
      "reaction_energy": -137,
      "type": "addition"
    },
    {
      "product": "CN1NC=C[C@H]1[C@@H]1C[C@@H](CBr)C1",
      "reaction_energy": -121,
      "type": "addition"
    }
  ]
}

{
  "reactant": "CCC12CN1CC2=N",
  "reactions_kj_mol": [
    {
      "product": "C=NCC(=C=N)CC",
      "reaction_energy": -16
    },
    {
      "product": "CCC12[CH-][NH+]1CC2=N",
      "reaction_energy": 203,
      "type": "[1,2] hydrogen shift"
    },
    {
      "product": "CCC1(C#N)CN1C",
      "reaction_energy": -75
    }
  ]
}